Calculated barriers (gas phase, electronic energies; machine-learned potential, ±2 kJ/mol)

Reactions of CN1CONC1S
- CN(C=S)CON: barrier 122 kJ/mol
- C[NH+]1CONC1[S-]: barrier 130 kJ/mol
- C/N=C/NS.C=O: barrier 191 kJ/mol
- C=[N+](C)C([S-])NO: barrier 201 kJ/mol